Ring closure (ring of 6), calculated reaction energy (gas phase, no zero-point energy; closed-shell steps only; from a machine-learned potential, ±0.6 kcal/mol)

(reaction energy; kcal/mol)
CC#CC#CC#CC(C)=O>>CC(=O)C1=C=C=C=C=C1C  +45.5
C=NC1=C(C(=C)O)OC1>>OC1=C2OCC2=NCC1  -12.1
NNC1[CH-][N+]#COC1=O>>O=C1OC2=N[CH-]C1N[NH2+]2  -2.5
C=C=N/C=C\C=C>>C=C1CC=CC=N1  -26.8
C=C(N)/C=C\C(C#N)=C(C)C>>CC1(C)CC(N)=CC=C1C#N  -24.0